Calculated reactions, lowest barriers found (gas phase, no zero-point energy; reactants and products apart; closed-shell steps only)

Start: COC(C)(O)F.OC#COC=S
→ COC(C)(F)O/C(=C/O)OC=S: barrier 49.4 ± 0.8 kcal/mol   energy change -46.6 ± 0.8 kcal/mol  (addition)
→ C[C@@](O)(F)OC[C@H](S)OC#CO: barrier 64.4 ± 0.8 kcal/mol   energy change -16.0 ± 0.8 kcal/mol  (addition)
→ CO[C@@](O)(F)C[C@@H](S)OC#CO: barrier 73.8 ± 0.8 kcal/mol   energy change -15.0 ± 0.8 kcal/mol  (addition)


Start: C=CC(C)(CC)CO
→ C/C=C(/C)CC.C=O: barrier 42.7 ± 0.3 kcal/mol   energy change 17.3 ± 0.3 kcal/mol  (loss of formaldehyde)
→ CC[C@@]1(C)CO[C@H]1C: barrier 68.4 ± 0.3 kcal/mol   energy change 5.5 ± 0.3 kcal/mol
→ CC[C@@]1(C)CO[C@@H]1C: barrier 68.7 ± 0.3 kcal/mol   energy change 4.7 ± 0.3 kcal/mol
→ CCC1(C)CCOC1: barrier 75.4 ± 0.3 kcal/mol   energy change -9.0 ± 0.3 kcal/mol
→ C[C@@H]1[C@@H](C)C1(C)CO: barrier 81.3 ± 2.0 kcal/mol   energy change 4.0 ± 0.3 kcal/mol
→ C=CC(C)CC.C=O: barrier 92.9 ± 0.3 kcal/mol   energy change 19.6 ± 0.3 kcal/mol  (loss of formaldehyde)
→ CC1(CO)CCCC1: barrier 105.2 ± 0.3 kcal/mol   energy change -15.6 ± 0.3 kcal/mol


Start: C/C=C/N(O)S.O=C=C1NC1=O
→ CC/C=[N+](\[O-])S.O=C=C1NC1=O: barrier 18.8 ± 0.8 kcal/mol   energy change -2.1 ± 0.8 kcal/mol


Start: COCC(C)O/C=C/N
→ C=CCOC.NCC=O: barrier 46.9 ± 0.7 kcal/mol   energy change 9.9 ± 0.6 kcal/mol
→ C/C=C/OC.NCC=O: barrier 48.8 ± 0.7 kcal/mol   energy change 3.8 ± 0.6 kcal/mol
→ COCC(C)OCC=N: barrier 66.0 ± 0.6 kcal/mol   energy change -2.7 ± 0.6 kcal/mol  ([1,3] hydrogen shift)
→ C/C=C\OC.N/C=C/O: barrier 69.7 ± 0.6 kcal/mol   energy change 14.4 ± 0.6 kcal/mol


Start: CN1CC(Cl)=C1C=O
→ C=C(Cl)/C(C=O)=N/C: barrier 30.6 ± 0.6 kcal/mol   energy change -10.4 ± 0.6 kcal/mol  (ring opening)
→ C=NC/C(Cl)=C/C=O: barrier 69.8 ± 2.1 kcal/mol   energy change -14.4 ± 0.6 kcal/mol


Start: C/N=C(\N)O.C=C(Br)C1=NC1
→ C=N[C@@](N)(O)C[C@H](Br)C1=NC1: barrier 43.9 ± 0.8 kcal/mol   energy change -10.1 ± 0.8 kcal/mol  (addition)
→ C/C(Br)=C1/CN1N(C)C(N)=O: barrier 46.3 ± 0.8 kcal/mol   energy change -8.9 ± 0.8 kcal/mol  (addition)
→ CN(C(=N)O)C(C)(Br)C1=NC1: barrier 49.3 ± 0.8 kcal/mol   energy change -15.1 ± 0.8 kcal/mol  (addition)


Start: CCC(C)(C)[SiH](Cl)NCS
→ CCC(C)(C)[SiH](Cl)SCN: barrier 37.7 ± 0.7 kcal/mol   energy change 1.0 ± 0.7 kcal/mol
→ CCC(C)(C)[SiH](Cl)[NH2+]C[S-]: barrier 39.3 ± 0.7 kcal/mol   energy change 29.3 ± 0.7 kcal/mol  ([1,3] hydrogen shift)
→ C=N[SiH](Cl)C(C)(C)CC.S: barrier 51.3 ± 0.7 kcal/mol   energy change 21.9 ± 0.7 kcal/mol  (loss of hydrogen sulfide)
→ CCC(C)C.SC/N=[SiH]\Cl: barrier 85.6 ± 0.7 kcal/mol   energy change 52.8 ± 0.7 kcal/mol


Start: C=C(C=O)C/C(C)=C/CN
→ C[C@@]12C[C@]1(C=O)C[C@H]2CN: barrier 67.1 ± 2.1 kcal/mol   energy change 7.5 ± 0.7 kcal/mol
→ C=C1C=C(C)C(CN)OC1: barrier 75.5 ± 0.7 kcal/mol   energy change -6.1 ± 0.7 kcal/mol
→ C[C@@]12CC(=CO1)C[C@H]2CN: barrier 78.2 ± 0.7 kcal/mol   energy change 38.9 ± 0.7 kcal/mol


Start: C#CC=C=CCl
→ C#CC(Cl)C#C: barrier 61.2 ± 2.0 kcal/mol   energy change 7.2 ± 0.4 kcal/mol  ([1,3] shift of a group)
→ C=C=CC#CCl: barrier 67.6 ± 0.5 kcal/mol   energy change 3.1 ± 0.4 kcal/mol  ([1,5] hydrogen shift)


Start: C=C(O)COC.CC12CN1C2=N
→ COCC(=O)C[C@@]1(N)N2C[C@@]21C: barrier 25.1 ± 0.9 kcal/mol   energy change -33.7 ± 0.8 kcal/mol  (addition)
→ COC[C@@H](O)C/N=C1\N2C[C@]12C: barrier 70.1 ± 0.9 kcal/mol   energy change -15.3 ± 0.8 kcal/mol  (addition)


Start: CC(ON)C(=O)CCCl
→ C/C=C(\O)CCCl.N=O: barrier 48.5 ± 0.6 kcal/mol   energy change 35.9 ± 0.7 kcal/mol
→ C/C=C(/O)CCCl.N=O: barrier 50.1 ± 0.6 kcal/mol   energy change 36.5 ± 0.6 kcal/mol
→ C/C(ON)=C(/O)CCCl: barrier 53.5 ± 0.6 kcal/mol   energy change 8.5 ± 0.6 kcal/mol
→ C=CC(=O)C(C)ON.Cl: barrier 59.8 ± 0.6 kcal/mol   energy change 18.5 ± 0.6 kcal/mol  (loss of hydrogen chloride)
→ CC(=O)C(=O)CCCl.N: barrier 60.2 ± 0.6 kcal/mol   energy change -32.9 ± 0.6 kcal/mol  (loss of ammonia)
→ CC(ON)/C(O)=C\CCl: barrier 69.2 ± 0.6 kcal/mol   energy change 10.8 ± 0.6 kcal/mol  ([1,3] hydrogen shift)
→ C/C(ON)=C(\O)CCCl: barrier 72.4 ± 0.6 kcal/mol   energy change 11.6 ± 0.6 kcal/mol  ([1,3] hydrogen shift)


Start: C=C(N)C1=NC1.CCC(C)(O)F
→ C[C@@H](C/C(N)=C1/CN1)[C@@](C)(O)F: barrier 62.4 ± 0.9 kcal/mol   energy change -13.1 ± 0.8 kcal/mol  (addition)
→ CCC(O)(F)CC/C(N)=C1/CN1: barrier 63.5 ± 0.8 kcal/mol   energy change -12.9 ± 0.8 kcal/mol  (addition)
→ CC[C@@](O)(F)CC[C@@H](N)C1=NC1: barrier 93.0 ± 0.9 kcal/mol   energy change -15.6 ± 0.8 kcal/mol  (addition)